[1,3] hydrogen shift: 10 computed examples (electronic energies, gas phase; closed-shell steps only; ±0.7 kcal/mol)

(barrier; kcal/mol)
COCC(O)C(=O)CF → COCC(O)/C(O)=C\F: 73.3
CSCC(=O)C(O)S(C)(=O)=O → CSCC(=O)C(O)=S(C)(=O)O: 61.5
COCCC(=O)C(O)P(C)C → COCC/C(O)=C(\O)P(C)C: 70.7
O=NC1(C2=CCC2=O)CCC1 → O=NC1(C2=CC=C2O)CCC1: 94.9
O=C(CB(O)O)C(O)Cl → OB(O)C/C(O)=C(\O)Cl: 75.4
CN(N)C=C=O → CN([NH3+])C#C[O-]: 56.5
CC(C)CC(=O)C(O)[N+](=O)[O-] → CC(C)CC(=O)/C(O)=[N+](/[O-])O: 60.5
C[Si](C)(C)CC(=O)CO → C[Si](C)(C)/C=C(\O)CO: 65.3
CS(=O)C(O)C(=O)CC(N)=O → CS(=O)/C(O)=C(\O)CC(N)=O: 54.9
CC(=O)C(O)CF → C=C(O)C(O)CF: 71.4